Computed reactions and their energies (electronic energies, gas phase; relative to the pair in contact; products in contact; ±0.6 kcal/mol)

CC(=C=O)C1CO1.[CH2-]C#N

| product | reaction energy (kcal/mol) |
|---|---|
| CC(=C=O)C([O-])CCC#N | -43 |
| CC#N.CC(=C=O)C1[CH-]O1 | 18 |
| C[C@]([C-]=O)(CC#N)[C@@H]1CO1 | -8 |
| C=C([C-]=O)C1CO1.CC#N | 11 |
| C=CC(C)=C=O.N#CC[O-] | -16 |

CC=C=O.O=P([O-])(O)O

| product | reaction energy (kcal/mol) |
|---|---|
| C/C=C(\O)OP(=O)([O-])O | -16 |
| CC#C[O-].O=P(O)(O)O | 11 |
| CC(C(=O)O)P(=O)([O-])O | -26 |
| CC([C]O)OP(=O)([O-])O | 30 |
| CCC(=O)OP(=O)([O-])O | -30 |
| CC([C-]=O)OP(=O)(O)O | 53 |

CC(=C=O)C(C)C.O=P([O-])(O)O

| product | reaction energy (kcal/mol) |
|---|---|
| C/C(=C(\O)OP(=O)([O-])O)C(C)C | -17 |

C#CCC=C=O.O=P([O-])(O)O

| product | reaction energy (kcal/mol) |
|---|---|
| C#CC/C=C(\O)OP(=O)([O-])O | -19 |

O=C=CCF.O=P([O-])(O)O

| product | reaction energy (kcal/mol) |
|---|---|
| O=P([O-])(O)O/C(O)=C\CF | -18 |
| O=P(O)(O)O/C([O-])=C/CF | -17 |
| O=C(CCF)OP(=O)([O-])O | -30 |

O=C=CCC1CO1.[F-]

| product | reaction energy (kcal/mol) |
|---|---|
| O=C=CCC([O-])CF | -11 |
| F.O=C=CC/C=C/[O-] | -27 |
| O=C=CC[CH-]OCF | 26 |

C=C(C)C(C)=C=O.[OH-]

| product | reaction energy (kcal/mol) |
|---|---|
| O.[CH-]=C(C)C(C)=C=O | 8 |

CS(=O)(=O)CC=C=O.[OH-]

| product | reaction energy (kcal/mol) |
|---|---|
| CS(=O)([O-])=CC=C=O.O | -6 |
| C=S(=O)([O-])CC=C=O.O | -5 |

C[S-].O=C=CCO

| product | reaction energy (kcal/mol) |
|---|---|
| CS.[O-]C1=CCO1 | 7 |
| CS.[O-]C=C=CO | 22 |

CC(=O)CC=C=O.C[S-]

| product | reaction energy (kcal/mol) |
|---|---|
| CS.Cc1ccc([O-])o1 | -15 |
| C/C([O-])=C/C=C=O.CS | 6 |
| C=C([O-])CC=C=O.CS | 12 |
| C=C1CC=C([O-])O1.CS | -4 |
| CSC([C-]=O)CC(C)=O | 21 |

C[S-].O=C=CCC1CO1

| product | reaction energy (kcal/mol) |
|---|---|
| CSCC([O-])CC=C=O | -17 |
| CSC(CO)CC#C[O-] | -26 |
| CS[C@H]([C-]=O)C[C@H]1CO1 | 15 |
| CS.O=C=CC/C=C\[O-] | -17 |

C=[NH2+].O=C=CCOC(F)(F)F

| product | reaction energy (kcal/mol) |
|---|---|
| C=CC#[O+].C=N.OC(F)(F)F | 11 |
| C=CC#[O+].NCF.O=C(F)F | 11 |